Easiest reactions found, calculated (gas phase, electronic energies; reactants and products apart; machine-learned potential, ±3 kJ/mol)

reactant: B[C@H]1O[C@@H]1CC.C=C([SiH3])C=O
product: CC[C@H]1O[C@@H]1B[C@](C)([SiH3])C=O
reaction energy: -155 kJ/mol
barrier: -12 kJ/mol

reactant: B[C@H]1O[C@@H]1CC.C=C([SiH3])C=O
product: B[C@H]1O[C@@H]1CCC/C([SiH3])=C\O
reaction energy: -61 kJ/mol
barrier: 220 kJ/mol

reactant: B[C@H]1O[C@@H]1CC.C=C([SiH3])C=O
product: B[C@H]1O[C@@H]1CCC[C@H]([SiH3])C=O
reaction energy: -86 kJ/mol
barrier: 323 kJ/mol

reactant: B[C@H]1O[C@@H]1CC.C=C([SiH3])C=O
product: B[C@H]1O[C@@H]1[C@@H](C)[C@](C)([SiH3])C=O
reaction energy: -76 kJ/mol
barrier: 370 kJ/mol

---

reactant: CC(O)C#CCl.CNCOSN
product: CC(O)/[C-]=C(/Cl)[NH+](C)COSN
reaction energy: 84 kJ/mol
barrier: 99 kJ/mol

---

reactant: NC(CF)N1C(=O)C1=O
product: NC(CF)N=C=O.[C-]#[O+]
reaction energy: -131 kJ/mol
barrier: 34 kJ/mol

reactant: NC(CF)N1C(=O)C1=O
product: NC(CF)OC1=NC1=O
reaction energy: 41 kJ/mol
barrier: 138 kJ/mol